Lowest calculated barriers found (electronic energies, gas phase; products apart; closed-shell steps only)

Reactant: COCC(=C=O)CCl
Product: C=C(COC)C(=O)Cl
Barrier: 1.57 ± 0.02 eV
Reaction energy: -0.52 ± 0.02 eV

Reactant: COCC(=C=O)CCl
Product: C=C(CCl)C(=O)OC
Barrier: 1.80 ± 0.02 eV
Reaction energy: -1.14 ± 0.02 eV

Reactant: COCC(=C=O)CCl
Product: C=C(C=O)CCl.C=O
Barrier: 2.27 ± 0.02 eV
Reaction energy: 0.29 ± 0.02 eV

Reactant: COCC(=C=O)CCl
Product: OC1=C(CCl)COC1
Barrier: 3.27 ± 0.03 eV
Reaction energy: -0.53 ± 0.02 eV

* * *

Reactant: O=C=C(CC(F)F)c1cccs1
Product: O=C/C(=C/C(F)F)c1cccs1
Barrier: 2.98 ± 0.04 eV
Reaction energy: -0.04 ± 0.04 eV

Reactant: O=C=C(CC(F)F)c1cccs1
Product: O=C=C1CC(F)(F)C12CC=CS2
Barrier: 3.48 ± 0.09 eV
Reaction energy: 1.15 ± 0.04 eV

Reactant: O=C=C(CC(F)F)c1cccs1
Product: C=C=CC(=S)C(=C=O)CC(F)F
Barrier: 4.40 ± 0.04 eV
Reaction energy: 1.72 ± 0.04 eV

* * *

Reactant: O=C=C(CC=O)CC(=O)O
Product: O=C(O)CC1C=COC1=O
Barrier: 1.45 ± 0.02 eV
Reaction energy: -1.00 ± 0.02 eV

Reactant: O=C=C(CC=O)CC(=O)O
Product: O=CCC1CC(=O)OC1=O
Barrier: 1.77 ± 0.02 eV
Reaction energy: -1.10 ± 0.02 eV

Reactant: O=C=C(CC=O)CC(=O)O
Product: O=CCC1C=C(O)OC1=O
Barrier: 2.36 ± 0.02 eV
Reaction energy: -0.16 ± 0.02 eV

Reactant: O=C=C(CC=O)CC(=O)O
Product: C=C(C=O)CC=O.O=C=O
Barrier: 2.65 ± 0.02 eV
Reaction energy: -0.36 ± 0.02 eV

Reactant: O=C=C(CC=O)CC(=O)O
Product: O=C(O)/C=C1\CCOC1=O
Barrier: 2.89 ± 0.09 eV
Reaction energy: -1.04 ± 0.02 eV

Reactant: O=C=C(CC=O)CC(=O)O
Product: CC(=C=O)CC=O.O=C=O
Barrier: 3.33 ± 0.02 eV
Reaction energy: -0.23 ± 0.02 eV

Reactant: O=C=C(CC=O)CC(=O)O
Product: O=C/C=C1\CC(O)OC1=O
Barrier: 3.33 ± 0.02 eV
Reaction energy: -0.30 ± 0.02 eV